Computed reactant, transition state and product (gas phase, no zero-point energy; ±0.8 kcal/mol)

COC(=O)CC(C)OC(=O)CBr → C=CCC(=O)OC.O=C(O)CBr

23
reactant, positions in Å
C -1.763 1.949 -1.630
C -1.059 1.563 -0.347
O -1.543 1.532 0.751
O 0.208 1.260 -0.659
C 1.127 0.865 0.394
C 1.357 1.987 1.384
C 0.685 -0.430 1.048
Br -3.621 2.349 -1.366
C 0.619 -1.564 0.056
O 1.307 -1.661 -0.929
O -0.289 -2.478 0.422
C -0.376 -3.610 -0.452
H -1.687 1.136 -2.344
H -1.287 2.830 -2.052
H 2.035 0.671 -0.172
H 1.604 2.906 0.853
H 2.200 1.729 2.024
H 0.482 2.161 2.003
H 1.431 -0.706 1.797
H -0.267 -0.319 1.558
H 0.582 -4.121 -0.503
H -1.133 -4.253 -0.018
H -0.665 -3.293 -1.450

23
transition state, 47.9 kcal/mol above the reactant
C -2.053 2.139 -1.542
C -1.226 1.696 -0.355
O -1.300 2.357 0.720
O -0.458 0.716 -0.533
C 1.232 0.761 0.644
C 1.137 1.865 1.498
C 0.999 -0.620 1.141
Br -3.893 2.467 -1.051
C 0.957 -1.633 0.025
O 1.650 -1.583 -0.957
O 0.098 -2.619 0.294
C 0.046 -3.645 -0.705
H -2.045 1.375 -2.310
H -1.663 3.077 -1.927
H 1.749 0.837 -0.303
H 1.711 2.742 1.233
H 1.062 1.652 2.558
H -0.081 2.168 1.228
H 1.848 -0.882 1.781
H 0.101 -0.668 1.753
H 1.024 -4.102 -0.826
H -0.675 -4.368 -0.341
H -0.274 -3.225 -1.655

23
product, 6.7 kcal/mol relative to the reactant
C -2.720 1.318 -1.636
C -1.449 0.745 -1.071
O -0.375 1.447 -1.406
O -1.435 -0.257 -0.393
C 1.183 1.038 1.753
C 0.262 1.950 2.071
C 0.909 -0.430 1.675
Br -3.439 2.664 -0.438
C 1.243 -0.991 0.320
O 1.593 -0.329 -0.639
O 1.108 -2.311 0.276
C 1.314 -2.897 -1.015
H -3.463 0.534 -1.703
H -2.564 1.803 -2.592
H 2.191 1.350 1.508
H 0.513 3.001 2.103
H -0.757 1.672 2.309
H 0.415 0.985 -1.042
H 1.484 -0.988 2.416
H -0.146 -0.639 1.847
H 2.301 -2.657 -1.397
H 1.212 -3.965 -0.858
H 0.564 -2.535 -1.714

Changing bonds at start, saddle and product (Å; atoms numbered as listed): O4-C5 1.45, 2.06, 3.62; C6-H18 1.09, 1.28, 3.26; O3-H18 2.46, 1.33, 0.98